Calculated reactions, lowest barriers found (gas phase, no zero-point energy; relative to the pair in contact; products in contact; ±0.3 kcal/mol)

Start: N.N=C[NH-]

| product | reaction energy (kcal/mol) | barrier (kcal/mol) |
|---|---|---|
| N.N=[C-]N | 29.7 | 39.7 |